Calculated relative energies of isomers, kcal/mol (electronic energies, gas phase; best shapes found)

isomer,energy
C=C([SiH3])C(C)=O,0.0
C/C([SiH3])=C\C=O,7.0 ± 0.4
C=C([SiH3])CC=O,9.6 ± 0.4
C=C=CCO[SiH3],10.1 ± 0.4
C=C([SiH3])C1CO1,29.9 ± 0.4

isomer,energy
CC/C(=N/NCN)C(C)=O,0.0
CCC1(C(C)=O)NCNN1,1.6 ± 0.7
C=C(O)C1(CC)NCNN1,9.6 ± 0.7
C=NC(CC)(NN)C(C)=O,12.3 ± 0.7
CC[C@@]12NCN(N1)[C@@]2(C)O,24.3 ± 0.7

isomer,energy
CCC(C)(C)CC(N)=S,0.0
CC1(C)CCC(N)(S)C1,6.2 ± 0.6
CCC(C)(C)CC(=N)S,11.1 ± 0.6
CC1(C)CCC([NH3+])([S-])C1,24.6 ± 0.6
CCC(C)(C)/C=C(\[NH3+])[S-],40.3 ± 0.6

isomer,energy
N#CCF,0.0
[C-]#[N+]CF,18.8 ± 0.3
FC1C=N1,33.4 ± 0.3
FC1=NC1,37.9 ± 0.3
C=C=NF,66.0 ± 0.3